Calculated reaction path (gas phase, no zero-point energy; from a machine-learned potential, ±0.6 kcal/mol)

C#CCN=C=O.[Br-] → C#CCBr.N#C[O-] (substitution at carbon)

Reactant (Å):
C 0.17 -0.09 -0.28
N -0.38 0.02 1.05
C 0.12 -0.10 2.15
O 0.36 -0.16 3.29
C -0.83 0.30 -1.28
C -1.63 0.61 -2.12
H 1.07 0.53 -0.37
H 0.51 -1.11 -0.46
H -2.35 0.89 -2.86
Br 3.12 -0.81 0.99

Transition state (Å), 30.7 kcal/mol above it:
C 0.48 -0.30 -0.13
N -1.36 0.56 -0.62
C -1.74 0.57 -1.76
O -2.15 0.60 -2.89
C 0.40 0.06 1.25
C 0.32 0.37 2.42
H 0.07 -1.23 -0.46
H 0.92 0.38 -0.83
H 0.27 0.63 3.44
Br 2.64 -1.41 -0.02

Product (Å), at 18.4 kcal/mol:
C 0.75 -0.32 0.37
N -1.31 0.29 -1.68
C -1.78 0.35 -2.77
O -2.26 0.41 -3.89
C 0.57 0.09 1.75
C 0.42 0.42 2.89
H -0.04 -0.98 0.01
H 0.77 0.52 -0.32
H 0.27 0.73 3.90
Br 2.45 -1.28 0.16

Changing bonds at start, saddle and product (Å; atoms numbered as listed): C1-N2 1.44, 2.09, 2.96; C1-Br10 3.29, 2.43, 1.96


O[C@@]12NO[C@@H]1CCO2 → NOC1CCOC1=O

Reactant (Å):
O 1.33 1.27 1.43
C 0.50 0.76 0.46
N 0.49 1.57 -0.78
O 0.60 0.33 -1.59
C 0.84 -0.46 -0.40
C -0.27 -1.45 -0.13
C -1.39 -0.52 0.33
O -0.73 0.52 1.06
H 1.95 1.85 0.98
H -0.45 1.93 -0.95
H 1.86 -0.85 -0.37
H -0.53 -2.03 -1.01
H 0.04 -2.12 0.67
H -1.92 -0.10 -0.52
H -2.10 -0.98 1.01

Transition state (Å), 39.0 kcal/mol above it:
O 1.43 1.40 1.28
C 0.54 0.66 0.69
N 0.52 1.51 -0.71
O 0.91 0.32 -1.43
C 0.89 -0.52 -0.25
C -0.32 -1.42 -0.16
C -1.37 -0.51 0.47
O -0.65 0.41 1.30
H 1.39 1.95 0.08
H -0.27 1.95 -1.18
H 1.86 -0.99 -0.10
H -0.62 -1.82 -1.13
H -0.09 -2.25 0.50
H -1.91 0.05 -0.29
H -2.08 -1.03 1.10

Product (Å), at -18.9 kcal/mol:
O 1.62 1.06 1.72
C 0.77 0.38 1.21
N 0.29 1.37 -1.27
O 1.27 0.32 -1.16
C 0.91 -0.48 -0.05
C -0.43 -1.20 -0.15
C -1.35 -0.39 0.77
O -0.49 0.30 1.69
H 0.80 2.21 -1.01
H 0.13 1.43 -2.27
H 1.76 -1.16 0.08
H -0.78 -1.22 -1.18
H -0.33 -2.22 0.21
H -1.92 0.35 0.22
H -2.02 -1.01 1.36

Changing bonds at start, saddle and product (Å; atoms numbered as listed): O1-H9 0.96, 1.33, 3.07; C2-N3 1.48, 1.64, 2.71; N3-H9 2.30, 1.25, 1.02